[R]CS with nitrone: computed barriers against R (electronic energies, gas phase; relative to separate molecules; closed-shell steps only; lowest routes found)

R = carbamoyl: C=[N+](C)[O-].NC(=O)CS → CN(CS)OCC(N)=O

| R | barrier (kcal/mol) | reaction energy (kcal/mol) |
|---|---|---|
| carbamoyl | 51.3 ± 2.1 | -11.1 ± 0.6 |
| methoxy | 52.4 ± 0.6 | -16.4 ± 0.6 |
| carboxymethyl | 56.4 ± 0.8 | -13.3 ± 0.7 |
| hydroxymethyl | 57.1 ± 2.1 | -11.3 ± 0.6 |
| methylsulfinyl | 62.4 ± 0.6 | -11.0 ± 0.6 |
| chloromethyl | 62.7 ± 0.6 | -13.0 ± 0.6 |